Partners for FC(F)(F)Oc1ccc[nH]1: lowest computed barriers found (electronic energies, gas phase; relative to separate molecules; products apart, ions in contact; machine-learned potential, ±0.9 kcal/mol)

- ozone → FC(F)(F)OC1=C[C@H]2OOO[C@H]2N1 (barrier 3.9 kcal/mol, reaction energy -42.6 kcal/mol)
- phenol → O=C1C=CC=C[C@H]1[C@@H]1CC=C(OC(F)(F)F)N1 (barrier 36.7 kcal/mol, reaction energy 14.6 kcal/mol)
- vinyl alcohol → O=CCC1CC=C(OC(F)(F)F)N1 (barrier 37.0 kcal/mol, reaction energy -11.3 kcal/mol)
- hydrogen sulfide → FC(F)(F)O[C@H]1C=C[C@H](S)N1 (barrier 42.1 kcal/mol, reaction energy -1.2 kcal/mol)
- acetic acid → CC(=O)O.FC(F)(F)OC1=CCC=N1 (barrier 27.3 kcal/mol, reaction energy 12.7 kcal/mol)
- isoprene → C=C(C)[C@H]1C[C@@]2(OC(F)(F)F)C=C[C@@H]1N2 (barrier 27.2 kcal/mol, reaction energy -6.8 kcal/mol)
- hydrazine → FC(F)(F)Oc1ccc[n-]1.N[NH3+] (barrier 23.6 kcal/mol, reaction energy 17.1 kcal/mol)
- borane → BC1(OC(F)(F)F)CC=CN1 (barrier 4.6 kcal/mol, reaction energy -14.0 kcal/mol)